[1,3] hydrogen shift: 6 computed examples (electronic energies, gas phase; closed-shell steps only; ±0.6 kcal/mol)

(reaction energy; kcal/mol)
C=C=NC1=C=C(S)OC=C1 | C=C=Nc1ccoc(=S)c1 | -50
C/[O+]=C\OC(C)=O | C=C(O)O/C=[O+]\C | 21
CC=C=C(N)N | C/C=C\C(=N)N | -24
CN[C@@](O)(Br)[C@](F)(NC)OC | CN[C@](F)(OC)[C@]([O-])(Br)[NH2+]C | 9
COC(C)C(=O)SC | CO/C(C)=C(/O)SC | 21
CC[Si]1(C(=O)S)CC1 | CC[Si]1(C(O)=S)CC1 | 0